Calculated reactions (electronic energies, gas phase; reactants and products apart; closed-shell steps only)

C[C:1]#[C:2]N1CN1.C[C:3]#C[CH2:4]N=N → C/[C:1](=[CH:2]\N1CN1)[C:3](C)=C=[CH:4]N=N (addition): broken C4–H5; formed C1–C3, C2–H5; barrier 145 ± 4 kJ/mol   energy change -194 ± 4 kJ/mol


CO[SiH](C#N)NC1=[N:1][CH2:2]1 → CO[SiH](C#N)NC1=[CH:2][NH:1]1 ([1,3] hydrogen shift): broken C2–H3; formed N1–H3; barrier 255 ± 3 kJ/mol   energy change 164 ± 3 kJ/mol

CO[SiH](C#N)[NH:1][C:2]1=N[CH2:3]1 → CO[SiH](C#N)[N:1]=[C:2]=N[CH3:3] (rearrangement): broken N1–H4, C2–C3; formed C3–H4; barrier 293 ± 3 kJ/mol   energy change -112 ± 3 kJ/mol

CO[SiH](C#N)[NH:1]C1=[N:2]C1 → CO[SiH](C#N)/[N:1]=C1\C[NH:2]1 ([1,3] hydrogen shift): broken N1–H3; formed N2–H3; barrier 305 ± 3 kJ/mol   energy change 17 ± 3 kJ/mol

CO[SiH](N[C:3]1=N[CH2:4]1)[C:1]#[N:2] → CO[Si@H]1N[C@:3]2(N=[CH:4]2)[C:1]1=[NH:2] (rearrangement): broken C4–H5; formed C1–C3, N2–H5; barrier 312 ± 3 kJ/mol   energy change 148 ± 3 kJ/mol


C[C@H]([C@@H](N)Br)[OH:1].OC(F)[SiH3:2] → C[C@H]([C@@H](N)Br)[O:1][SiH2:2][C@@H](O)F.[H:3][H:4] (exchange): broken O1–H3, Si2–H4; formed O1–Si2, H3–H4; barrier 139 ± 3 kJ/mol   energy change -65 ± 3 kJ/mol


CN[CH2:4][C:3](C)([SiH3])[O:2]C=[CH2:1] → C([CH3:1])=[O:2].CN/[CH:4]=[C:3](\C)[SiH3] (loss of acetaldehyde): broken O2–C3, C4–H5; formed C1–H5; barrier 166 ± 3 kJ/mol   energy change -25 ± 3 kJ/mol

CNC[C:3]([SiH3])([O:2]C=[CH2:1])[CH3:4] → C([CH3:1])=[O:2].CNC[C:3]([SiH3])=[CH2:4] (loss of acetaldehyde): broken O2–C3, C4–H5; formed C1–H5; barrier 178 ± 3 kJ/mol   energy change 13 ± 3 kJ/mol

CNC[C:3](C)([O:2]C=[CH2:1])[SiH3:4] → C([CH3:1])=[O:2].CNC[C:3](C)=[SiH2:4] (loss of acetaldehyde): broken O2–C3, Si4–H5; formed C1–H5; barrier 217 ± 3 kJ/mol   energy change 87 ± 3 kJ/mol

C=C[O:1][C:2](C)([SiH3])[CH2:3]NC → C=C[OH:1].CN/[CH:3]=[C:2](\C)[SiH3] (fragmentation): broken O1–C2, C3–H4; formed O1–H4; barrier 248 ± 3 kJ/mol   energy change 13 ± 3 kJ/mol

C=C[O:1][C:2](C)(CNC)[SiH3:3] → C=C[OH:1].CNC[C:2](C)=[SiH2:3] (fragmentation): broken O1–C2, Si3–H4; formed O1–H4; barrier 286 ± 3 kJ/mol   energy change 126 ± 3 kJ/mol


B/C(C(F)(Cl)CC)=[C:1]1\[O:2][NH:3][S:4]1 → BC(C(F)(Cl)CC)=[C:1]=[O:2].[NH:3]=[S:4] (retro-[2+2] cycloaddition): broken C1–S4, O2–N3; barrier 94 ± 3 kJ/mol   energy change -69 ± 9 kJ/mol

B/C(=C1/S[NH:2][O:1]1)C(F)(Cl)CC → B/C(=C(/[S+]=[NH:2])[O-:1])C(F)(Cl)CC (ring opening): broken O1–N2; barrier 95 ± 9 kJ/mol   energy change -69 ± 3 kJ/mol

B/C(C(F)(Cl)CC)=[C:1]1\O[NH:2][S:3]1 → B/C(C(F)(Cl)CC)=[CH:1]\O[N:2]=[S:3] (rearrangement): broken C1–S3, N2–H4; formed C1–H4; barrier 389 ± 9 kJ/mol   energy change 33 ± 3 kJ/mol


ClC[CH:4]1CC[O:5]1.FC(C[OH:3])[CH2:2][OH:1] → ClC[CH2:4]CC[OH:5].FC(C[OH:3])[CH:2]=[O:1] (exchange): broken O1–H6, C2–H7, O3–H8, C4–O5; formed O3–H6, H7–C4, H8–O5; barrier 296 ± 4 kJ/mol   energy change -66 ± 4 kJ/mol

ClCC1C[CH2:2][O:3]1.OC[CH:1](F)CO → OC[C:1](F)(CO)[CH2:2]CC(CCl)[OH:3] (two become one): broken C1–H4, C2–O3; formed C1–C2, H4–O3; barrier 344 ± 4 kJ/mol   energy change -153 ± 4 kJ/mol

ClC[CH:2]1CC[O:3]1.OCC(F)[CH2:1]O → OC[C@H](F)[C@@H:1](O)[C@@H:2](CCl)CC[OH:3] (two become one): broken C1–H4, C2–O3; formed C1–C2, H4–O3; barrier 358 ± 4 kJ/mol   energy change -134 ± 4 kJ/mol

ClCC1O[CH2:3][CH2:2]1.OCC(F)C[OH:1] → OC[C@H](F)C[O:1][CH2:2][C@@H](CCl)O[CH3:3] (two become one): broken O1–H4, C2–C3; formed O1–C2, H4–C3; barrier 365 ± 4 kJ/mol   energy change -52 ± 4 kJ/mol